Computed reactant, transition state and product (gas phase, no zero-point energy; machine-learned potential, ±0.6 kcal/mol)

CC(=N)OC(=O)SS → CC(=O)NC(=O)SS ([1,3] shift of a group)

Start (Å)
C 1.15 -1.12 1.75
C 0.95 -0.14 0.64
N 1.48 0.98 0.43
O 0.06 -0.64 -0.31
C -0.91 0.20 -0.79
O -1.36 1.14 -0.23
S -1.35 -0.44 -2.39
S -2.97 0.71 -2.85
H 1.98 -0.82 2.38
H 1.35 -2.11 1.33
H 0.25 -1.18 2.35
H 2.14 1.21 1.17
H -2.30 1.77 -3.30

Saddle point (Å), 24.1 kcal/mol above the start
C 1.42 -1.26 1.52
C 0.39 -0.50 0.78
N 0.43 0.70 0.30
O -0.77 -1.02 0.51
C -1.24 0.41 -0.30
O -2.09 1.08 0.17
S -1.09 -0.18 -2.00
S -1.96 1.35 -3.02
H 2.33 -0.69 1.63
H 1.63 -2.19 0.99
H 1.03 -1.52 2.50
H 1.22 1.32 0.34
H -0.86 2.08 -3.25

Product (Å), -19.7 kcal/mol from the start
C 1.37 -1.30 1.67
C 0.50 -0.95 0.49
N 0.18 0.39 0.40
O 0.08 -1.76 -0.30
C -0.63 1.02 -0.53
O -0.79 2.22 -0.48
S -1.38 -0.05 -1.77
S -2.55 1.33 -2.72
H 2.16 -0.57 1.82
H 1.80 -2.28 1.50
H 0.76 -1.34 2.57
H 0.57 1.03 1.08
H -1.62 1.83 -3.54

Changing bonds at start, saddle and product (Å; atoms numbered as listed): O4-C5 1.37, 1.71, 2.89; N3-C5 2.79, 1.80, 1.39